Isomers by computed energy, kcal/mol (electronic energies, gas phase; best shapes found; ±0.8 kcal/mol)

| isomer | energy |
|---|---|
| C=C(C)C[Si](C)(C)OC | 0 |
| CO[Si]1(C)CC(C)(C)C1 | 5 |
| CC[C@@]1(C)C[Si@@]1(C)OC | 26 |

---

| isomer | energy |
|---|---|
| O=C1CN[C@@H]2OC[C@@]1(C=S)O2 | 0 |
| O=C1CNC(O)OCC1=C=S | 1 |
| O=C1CN=COC1(C=S)CO | 1 |
| O=C1CN=COCC1(O)C=S | 2 |
| O=CCNC1OC=C(C=S)O1 | 10 |
| O=C=CNC1OC/C(=C/S)O1 | 18 |
| C=N[C@@H]1OC[C@@](C=O)(C=S)O1 | 18 |